Easiest reactions found, calculated (gas phase, no zero-point energy; products apart; machine-learned potential, ±0.6 kcal/mol)

reaction, barrier, reaction energy (kcal/mol)
C=C(O)N(C)C1N=C1N -> N#CN.[CH]N(C)C(=C)O | 29.0 | +35.8
C=C(O)N(C)C1N=C1N -> C/N=C(\O)CC1(N)C=N1 | 34.2 | -2.5
C=C(O)N(C)C1N=C1N -> C=C([O-])[NH+](C)C1N=C1N | 35.0 | +13.6
C=C(O)N(C)C1N=C1N -> C/N=C(/O)CC1(N)C=N1 | 41.9 | -3.6
C=C(O)N(C)C1N=C1N -> C=C(O)NC.N=C1C=N1 | 56.3 | +34.8
C=C(O)N(C)C1N=C1N -> CN1C(=O)CN2[C@@H]1[C@@H]2N | 63.9 | -31.6
CC/C=C(/N)C=O -> C/C=C/C(N)=C\O | 38.9 | +10.7
CC/C=C(/N)C=O -> CC[C@@H]1C(=N)[C@H]1O | 47.4 | +34.0
CC/C=C(/N)C=O -> CCC1OC=C1N | 60.0 | +29.3
CC/C=C(/N)C=O -> N/C(=C/O)C1CC1 | 68.9 | +20.8
CC/C=C(/N)C=O -> CCCC(=N)C=O | 70.4 | +0.1
CC/C=C(/N)C=O -> NC1=CCCC1O | 81.3 | -6.1
CO[C@@]1(O)SC(=O)[C@@H]1C -> COC(=O)C(C)C(=O)S | 19.7 | -15.5
CO[C@@]1(O)SC(=O)[C@@H]1C -> COC(=O)C(C)C(O)=S | 23.2 | -13.4
CO[C@@]1(O)SC(=O)[C@@H]1C -> CC1C(=O)SC1=O.CO | 42.5 | +6.5
CO[C@@]1(O)SC(=O)[C@@H]1C -> CC=C=O.COC(O)=S | 44.0 | +21.9